Lowest calculated barriers found (electronic energies, gas phase; products apart; machine-learned potential, ±0.7 kcal/mol)

**CBC(O)(OC)OC(C)C**

| product | barrier (kcal/mol) | reaction energy (kcal/mol) | kind |
|---|---|---|---|
| CO/C(=[O+]\C(C)C)[BH-](C)O | 6.0 | -16.0 | [1,2] shift of a group |
| C=O.C[BH2-]/C(O)=[O+]/C(C)C | 38.4 | 33.8 | loss of formaldehyde |